Easiest reactions found, calculated (gas phase, no zero-point energy; relative to separate molecules; machine-learned potential, ±0.8 kcal/mol)

# Cl.Fc1ccc(C2=CCC2)cc1

| product | reaction energy (kcal/mol) | barrier (kcal/mol) |
|---|---|---|
| FC1=CC(Cl)C(=C2CCC2)C=C1 | +10.6 | 28.4 |
| Fc1ccc([C@@H]2CC[C@H]2Cl)cc1 | -19.6 | 39.4 |
| FC1=CC/C(=C2/CCC2Cl)C=C1 | +11.0 | 39.7 |
| FC1=CC=C(C2=CCC2)C(Cl)C1 | +12.0 | 48.0 |